Computed reactions, easiest found (gas phase, no zero-point energy; relative to separate molecules; products apart, ions in contact)

{"reactant": "CC/C=C(\\C)OCP", "reactions_kcal_mol": [{"product": "C=P.CCCC(C)=O", "barrier": 36.1, "reaction_energy": 0.6, "error": 0.6}, {"product": "C=P.CC/C=C(\\C)O", "barrier": 53.5, "reaction_energy": 12.2, "error": 0.6}, {"product": "CC[C@H]1PCO[C@@H]1C", "barrier": 55.5, "reaction_energy": -21.1, "error": 0.6}, {"product": "C.C=CC(=C)OCP", "barrier": 80.7, "reaction_energy": 17.3, "error": 2.1, "type": "loss of methane"}]}

* * *

{"reactant": "NC(F)(Br)/C=C/O", "reactions_kcal_mol": [{"product": "[Br-].[NH2+]=C(F)/C=C/O", "barrier": 16.2, "reaction_energy": -2.9, "error": 0.5, "type": "dissociation"}, {"product": "F.N=C(Br)/C=C/O", "barrier": 43.4, "reaction_energy": 7.0, "error": 0.5, "type": "loss of hydrogen fluoride"}]}

* * *

{"reactant": "C/C(=C\\F)CS.NOC1=C(O)OO1", "reactions_kcal_mol": [{"product": "C[C@H](CS)[C@H](F)[C@@]1(ON)OOC1=O", "barrier": 17.6, "reaction_energy": -65.8, "error": 0.9, "type": "addition"}]}

* * *

{"reactant": "C=C=C/C=C\\N.SC1NC[SiH2]1", "reactions_kcal_mol": [{"product": "C=C(/C=C\\CN)[Si@H]1CN[C@@H]1S", "barrier": 22.4, "reaction_energy": -34.4, "error": 0.8, "type": "addition"}, {"product": "C=C/C=C\\[C@H](N)S[C@H]1NC[SiH2]1", "barrier": 23.6, "reaction_energy": -30.3, "error": 2.1, "type": "addition"}, {"product": "C=C/C=C\\[C@H](N)[Si@@H]1CN[C@@H]1S", "barrier": 25.1, "reaction_energy": -35.2, "error": 0.8, "type": "addition"}, {"product": "C=C/C=C\\[C@H](N)N1C[SiH2][C@@H]1S", "barrier": 32.5, "reaction_energy": -29.8, "error": 0.8, "type": "addition"}]}